Addition, calculated (gas phase, electronic energies; relative to separate molecules; closed-shell steps only; machine-learned potential)

reaction energy in kcal/mol
- Br.c1ccc(OC2CN2)cc1 → Br[C@H]1CC=CC=C1O[C@H]1CN1: +11 ± 1
- C=CC(=C)OC.[SiH3]C1CN1 → CO/C(C)=C\C[SiH2]C1CN1: -29 ± 1
- C=COC.SC1CN1 → COCCSC1CN1: -20 ± 1
- C=COC.CC(C)C1CN1 → COCCN1CC1C(C)C: -16 ± 1
- NOC(F)C=O.NOC(O)S → NO[C@H](S)O[C@@H](O)[C@@H](F)ON: -15 ± 1
- C=C(F)C(=S)Cl.OCC(Cl)Br → C/C(F)=C(/Cl)SOCC(Cl)Br: -3 ± 1
- C/C=C(\N)N=S.SSCC1CC1 → C[C@H](/C(N)=N\S)[C@@H]1C[C@H]1CSS: -43 ± 2
- C=COC.C[Si](C)(C)C1CN1 → COCCN1CC1[Si](C)(C)C: -16 ± 1
- C1=CCC=C1.ClCC1CN1 → ClC[C@H]1N[C@@H]1[C@@H]1C=CCC1: -22 ± 1
- C=CC(=C)C.NC(=O)C1CN1 → C=CC(C)(C)NC(=O)C1CN1: -15 ± 1
- N#CC1CN1.Oc1ccccc1 → N#C[C@]1([C@H]2C=CCC=C2O)CN1: +5 ± 1
- C1CC1C1CN1.C=CN(C)C → CN(C)CCN1CC1C1CC1: -15 ± 1
- Br.c1ccc(CC2CN2)cc1 → Br[C@H]1CC=CC=C1C[C@@H]1CN1: +11 ± 1
- Cl.c1csc(C2CN2)c1 → Cl[C@H]1C=CS[C@@H]1[C@H]1CN1: +3 ± 1
- C1=CCC=C1.FC(F)(F)OC1CN1 → FC(F)(F)O[C@]1([C@H]2C=CCC2)CN1: -23 ± 1
- C=P.OC1CN1 → CPOC1CN1: -35 ± 1
- Cl.c1coc(C2CN2)c1 → Cl[C@]1([C@H]2CN2)C=CCO1: -1 ± 1
- C=CCC1CN1.C=COC → C=CC[C@H]1N[C@@H]1C[CH-][OH+]C: +51 ± 1
- COC(=O)C1CN1.N → CO[C@](N)(O)[C@H]1CN1: +7 ± 1
- Br.c1ccc(OC2CN2)cc1 → Br[C@H]1C=CCC=C1O[C@@H]1CN1: +14 ± 1
- C=CCC1CN1.O → C[C@H](O)C[C@H]1CN1: -18 ± 1
- CC(=O)OC1CN1.CO → CO[C@](C)(O)O[C@H]1CN1: -3 ± 1
- C#CC1CN1.C=CC(=C)OC → C#C[C@H]1CN1C[C@@H](C=C)OC: -11 ± 1
- N#Cc1ccc(C2CN2)cc1.NN → N=C(NN)c1ccc(C2CN2)cc1: -17 ± 1
- COC(=O)C1CN1.c1c[nH]cn1 → CO[C@](O)([C@@H]1C=NC=N1)[C@@H]1CN1: +19 ± 1